Isomers, calculated energies in kJ/mol (gas phase, no zero-point energy; best shapes found; from a machine-learned potential)

CC(CCC(=O)F)C(=N)Cl  0
C[C@H]1CC[C@](O)(F)N=C1Cl  5 ± 3
CC1=C(Cl)NC(O)(F)CC1  16 ± 3
C[C@]12CC[C@](F)(N[C@@H]1Cl)O2  36 ± 3
C/C(CCC(=O)F)=C(/N)Cl  36 ± 3

---

N#C/C=C\C(Cl)Cl  0
ClC1=NC=CC1Cl  8 ± 2
N#CC(Cl)/C=C\Cl  17 ± 2
C=C(Cl)C(Cl)C#N  18 ± 2
Cl/C=C\C1(Cl)C=N1  162 ± 2

---

CC1NCCO1  0
C1COCCN1  21 ± 2
C=COCCN  63 ± 2
C[C@H]1OC[C@@H]1N  65 ± 2

---

CO[C@H]1NCN[C@@H]1[C@H](O)S  0
C=N[C@H]([C@H](O)S)[C@H](N)OC  37 ± 3
C=N[C@H](OC)[C@H](N)[C@H](O)S  45 ± 3

---

CO/C=C\CC(=O)O  0
CO[C@H]1C=C[C@H](O)O1  61 ± 1
CO/C=C\C=C(O)O  88 ± 1

---

CCC(CO)(CF)C(C)=O  0
C[C@H]1OCC[C@@]1(CO)CF  25 ± 3
CCC(CO)(CF)CC=O  34 ± 3
C=C[C@@](CO)(CF)[C@@H](C)O  78 ± 3
C=CC(CO)(CF)CCO  93 ± 3

---

C=NC(=O)C(=C)N(C)O  0
C/[N+](O)=C1/CCN=C1[O-]  11 ± 3
C=NC1(O)ON(C)C1=C  66 ± 3
C#[N+]/C([O-])=C(\C)N(C)O  195 ± 9

---

C=C(/N=C/CC)C(=S)SC  0
CCC1CC(C(=S)SC)=N1  5 ± 3
C=C(N/C=C/C)C(=S)SC  10 ± 3

---

C=CNC(=O)F  0
O=C=NCCF  32 ± 2
N=C(O)/C=C/F  76 ± 2
O=C/N=C\CF  115 ± 2
O=C1NC1CF  180 ± 2
N=C1OC1CF  203 ± 2
OC1=NC1CF  216 ± 2

---

C=COCC(C)=O  0
C=COCCC=O  21 ± 1
C=CCOCC=O  54 ± 1
C=CO/C=C/CO  72 ± 1
C=CO/C=C\CO  72 ± 1
C=COCC1CO1  119 ± 1